Calculated reactions, lowest barriers found (gas phase, no zero-point energy; products apart; closed-shell steps only; from a machine-learned potential)

Reactant: O/N=C\Cc1ccc(C(F)(F)F)cc1
Product: FC(F)(F)C1=CCC2(C=C1)CC=NO2
Barrier: 65.4 ± 1.0 kcal/mol
Reaction energy: 20.5 ± 1.0 kcal/mol

Reactant: C/C(CN)=N/O
Product: C=C(C)N=O.N
Barrier: 46.1 ± 0.4 kcal/mol
Reaction energy: 27.2 ± 0.4 kcal/mol

Reactant: C/C(CN)=N/O
Product: C/C(CN)=[NH+]/[O-]
Barrier: 54.8 ± 0.4 kcal/mol
Reaction energy: 9.7 ± 0.4 kcal/mol

Reactant: C/C(CN)=N/O
Product: C/C(=C\N)N=O.[H][H]
Barrier: 63.4 ± 0.4 kcal/mol
Reaction energy: 36.7 ± 0.4 kcal/mol

Reactant: C/C(CN)=N/O
Product: C/C(=C/N)N=O.[H][H]
Barrier: 66.5 ± 0.4 kcal/mol
Reaction energy: 37.5 ± 0.4 kcal/mol

Reactant: C/C(CN)=N/O
Product: C=C(CN)NO
Barrier: 67.9 ± 0.4 kcal/mol
Reaction energy: 15.3 ± 0.4 kcal/mol

Reactant: C/C(CN)=N/O
Product: CC1(NO)CN1
Barrier: 79.4 ± 0.5 kcal/mol
Reaction energy: 23.2 ± 0.4 kcal/mol

Reactant: C/C(CN)=N/O
Product: CC(CN)N=O
Barrier: 79.7 ± 0.5 kcal/mol
Reaction energy: 16.6 ± 0.4 kcal/mol

Reactant: C/C(CN)=N/O
Product: CC#[N+][O-].CN
Barrier: 79.9 ± 0.4 kcal/mol
Reaction energy: 33.5 ± 0.4 kcal/mol

Reactant: C/C(CN)=N/O
Product: C/C=N/O.C=N
Barrier: 107.3 ± 0.5 kcal/mol
Reaction energy: 24.6 ± 0.4 kcal/mol

Reactant: CC(=O)NC/C(=N/O)C(F)F
Product: C/C(O)=N/C/C(=N/O)C(F)F
Barrier: 51.9 ± 0.8 kcal/mol
Reaction energy: 13.4 ± 0.8 kcal/mol

Reactant: CC(=O)NC/C(=N/O)C(F)F
Product: CC(=O)NC/C(=[NH+]/[O-])C(F)F
Barrier: 57.3 ± 0.8 kcal/mol
Reaction energy: 6.0 ± 0.8 kcal/mol

Reactant: CC(=O)NC/C(=N/O)C(F)F
Product: C=C=O.NC/C(=N/O)C(F)F
Barrier: 76.3 ± 0.8 kcal/mol
Reaction energy: 41.4 ± 0.8 kcal/mol

Reactant: CC(=O)NC/C(=N/O)C(F)F
Product: CC(=O)NCC(N=O)C(F)F
Barrier: 79.2 ± 0.8 kcal/mol
Reaction energy: 14.4 ± 0.8 kcal/mol

Reactant: CC(=O)NC/C(=N/O)C(F)F
Product: C.O=C=NC/C(=N/O)C(F)F
Barrier: 88.3 ± 0.8 kcal/mol
Reaction energy: 18.3 ± 0.8 kcal/mol